Computed activation energies (electronic energies, gas phase; relative to separate molecules; closed-shell steps only; from a machine-learned potential)

reaction, barrier (kcal/mol)
CSC(F)NS.O=c1[nH]cc(O)o1>>CS[C@H](F)N(S)[C@@]1(O)NC=C(O)O1  41.5 ± 0.9
N#CC1(P)CC1>>CCC(=P)C#N  64.1 ± 2.0
N#CC1(P)CC1>>N=C1PC12CC2  82.5 ± 0.4
N#CC1(P)CC1>>N=C1[C@H]2C[C@@]12P  109.0 ± 0.4